Calculated relative energies of isomers, kcal/mol (gas phase, electronic energies; best shapes found; machine-learned potential)

CC(C)=N/N=C(\C)Cl < CC1(C)N=NC1(C)Cl < C=C(C)[N-]/[NH+]=C(\C)Cl
0.0, 13.8 ± 0.6, 28.7 ± 0.6

C=C=C/C=C\C=C=O < C#C/C=C/C(=O)C=C < C=C=C/C=C/C=C=O < C=C=CC1C=CC1=O
0.0, 0.5 ± 0.3, 1.0 ± 0.3, 7.2 ± 0.3

CNC1COC(=O)P1 < CNC1COC(O)=P1 < C/N=C\COC(=O)P < CNC(CO)P=C=O < C[NH2+]C1COC([O-])=P1 < CNC(C=O)PC=O < C/N=C/COC(O)=P
0.0, 11.7 ± 0.6, 15.4 ± 0.6, 15.9 ± 0.6, 21.6 ± 0.6, 23.4 ± 0.6, 29.1 ± 0.6

CC#CCOC=O < C=C=C(C=O)CO < C=C(O)C1=COC1 < C=C=C1COC1O
0.0, 6.8 ± 0.3, 16.7 ± 0.3, 25.9 ± 0.3

O=C1COCN1 < N=CCOC=O < N=C1COCO1 < N#CCOCO < COCOC#N < C1O[C@@H]2N[C@@H]2O1
0.0, 10.1 ± 0.4, 13.1 ± 0.4, 16.4 ± 0.4, 32.0 ± 0.4, 40.9 ± 0.4

C[C@]1(Cl)OCN[C@H]1Br < C/C(Cl)=C(\Br)NCO < C=C(Cl)C(Br)NCO
0.0, 9.3 ± 0.6, 10.1 ± 0.6

CC(=O)CC(=O)C(=O)CCl < O=CCCC(=O)C(=O)CCl < O=C(/C=C/CO)C(=O)CCl < O=C(/C=C\CO)C(=O)CCl < O=C(CCl)C(=O)CC1CO1 < O=C(CCl)/C(O)=C/C1CO1 < O=C(CC1CO1)/C(O)=C\Cl
0.0, 4.6 ± 0.7, 17.8 ± 0.7, 18.1 ± 0.7, 29.7 ± 0.7, 29.9 ± 0.7, 33.4 ± 0.7

CCC(S)(C=N)CN < CCC(/C=N/S)CN < CC/C(=C\NS)CN
0.0, 8.8 ± 0.6, 13.6 ± 0.6

O=CCCOC(=O)COC(F)(F)F < O=C1CCOC1(O)COC(F)(F)F < O=C(CCO)C(=O)COC(F)(F)F < O=C(CCO)/C(O)=C\OC(F)(F)F
0.0, 0.8 ± 0.9, 8.6 ± 0.9, 11.5 ± 0.9

C#CCCC(=O)/C(O)=C/C=O < C#CCCC(=O)C(=O)CC=O < C#CCCC(=O)C(=O)/C=C/O < C#CC/C=C(/O)C(=O)CC=O < O=CCC1(O)C=C=CCC1=O < C=C=COC(=C)C(=O)CC=O
0.0, 4.8 ± 0.5, 6.7 ± 0.5, 14.0 ± 0.5, 18.4 ± 0.5, 26.1 ± 0.5